Addition: 20 computed examples (gas phase, electronic energies; relative to the pair in contact; closed-shell steps only; ±0.7 kcal/mol)

barrier, reaction energy in kcal/mol
- NCC(=O)F.[C-]#N → N#CC([O-])(F)CN: 5.0, -3.1
- C#CCC(=O)F.C[S-] → CS/C=[C-]\CC(=O)F: 14.1, +7.9
- C=C(C)CC(=O)F.O=[N+]=O → C=C(CO[NH+]=O)CC(=O)F: 19.3, -22.6
- C=[O+]C.O=C(F)CO → C[OH+]COCC(=O)F: 19.6, -11.9
- C=[O+]C.O=C(F)COC(F)(F)F → C=[O+]COC(F)COC(F)(F)F: 31.0, +8.7
- C#CCC(=O)F.CC(=O)[O-] → CC(=O)O/C=[C-]/CC(=O)F: 31.7, +19.2
- CC#[O+].O=C(F)Cc1ccc(Cl)cc1 → CC(=O)OC(F)[CH+]c1ccc(Cl)cc1: 32.0, +10.3
- C#CCCC(=O)F.O=N[O-] → O=NO/C=[C-]/CCC(=O)F: 33.8, +26.5
- C=[O+]C.O=C(F)CS → C=[O+]COC(F)CS: 34.7, +12.6
- C=[O+]C.CC(=O)F → C=[O+]COC(C)F: 36.2, +13.5
- C=[O+]C.CC(=O)OCC(=O)F → C=[O+]COC(F)COC(C)=O: 36.3, +11.6
- CC#[O+].O=C(F)CO → CC(=[OH+])O/C(F)=C\O: 38.9, +17.7
- C=CCC(=O)F.[BH4-] → [BH3-]C(O)(F)CC=C: 42.9, -12.9
- CC#[O+].N#CCC(=O)F → CC(=[OH+])O/C(F)=C\C#N: 45.9, +21.5
- CC(=O)[O-].O=CCC(=O)F → CC(=O)OC(O)(F)/C=C/[O-]: 49.4, +23.7
- C=[N+]([O-])[O-].N#CC1CCC1 → [O-]N([O-])C[N+]#CC1CCC1: 52.6, +41.1
- COCCC(=O)F.[C-]#N → COCC[C-](F)OC#N: 62.6, +46.0
- CC(=O)F.[C-]#N → C[C-](F)OC#N: 67.4, +51.1
- C=[O+]C.CS(=O)(=O)CC(=O)F → C=[O+]CC(O)(F)CS(C)(=O)=O: 67.9, +7.7
- O=C(F)CC(F)F.O=[N+]=O → O=[N+](O)O/C(F)=C/C(F)F: 69.8, +53.4